Retro-[4+2] cycloaddition, calculated barrier and reaction energy (gas phase, electronic energies; products apart; closed-shell steps only; from a machine-learned potential, ±0.6 kcal/mol)

barrier, reaction energy in kcal/mol
C1=CCOCN=1 | C#CN=C.C=O | 33.6 | 14.2
CCC1C=CCNC1 | C=C/C=C/CC.C=N | 55.0 | 32.8
O[C@H]1CO[C@@H](F)C=N1 | C=O.O/C=N/C=C/F | 56.1 | 27.6
C=C=C1COC(=O)N=C1OC | C=C=C=C(N=C=O)OC.C=O | 61.4 | 48.9
C=C1C=CNC(C)C1 | C=C=CC=N.C=CC | 78.8 | 55.3
NC1=C(F)CCCC1=O | C=C.C=C(F)C(N)=C=O | 85.4 | 64.0